Calculated reactions, lowest barriers found (gas phase, electronic energies; reactants and products apart; closed-shell steps only; machine-learned potential)

{
  "reactant": "C[C@@]1(CS)CC[C@H]1Cl",
  "reactions_kcal_mol": [
    {
      "product": "CC1(CS)C=CC1.Cl",
      "reaction_energy": 25.0,
      "barrier": 63.5,
      "error": 0.6,
      "type": "loss of hydrogen chloride"
    },
    {
      "product": "C/C(=C\\Cl)CS.C=C",
      "reaction_energy": 24.8,
      "barrier": 70.3,
      "error": 2.1,
      "type": "retro-[2+2] cycloaddition"
    },
    {
      "product": "C=CC(C)(CS)CCl",
      "reaction_energy": 0.5,
      "barrier": 80.3,
      "error": 2.1
    },
    {
      "product": "C/C(=C/S)CCCCl",
      "reaction_energy": -2.7,
      "barrier": 91.4,
      "error": 0.6
    }
  ]
}

{
  "reactant": "CC1=C(O)NCN(O)N1",
  "reactions_kcal_mol": [
    {
      "product": "CC1=C(O)NCN=N1.O",
      "reaction_energy": -22.9,
      "barrier": 31.9,
      "error": 0.6,
      "type": "loss of water"
    },
    {
      "product": "C/C(N)=C(\\O)NCN=O",
      "reaction_energy": 5.0,
      "barrier": 41.4,
      "error": 0.7
    },
    {
      "product": "CC(=N)C(O)NCN=O",
      "reaction_energy": 1.5,
      "barrier": 46.9,
      "error": 0.6
    },
    {
      "product": "CC1=C([O-])[NH2+]CN(O)N1",
      "reaction_energy": 24.6,
      "barrier": 48.7,
      "error": 0.7,
      "type": "[1,3] hydrogen shift"
    }
  ]
}

{
  "reactant": "C/N=C1/CSN1.SC1CO1",
  "reactions_kcal_mol": [
    {
      "product": "C/N=C(/CSN)SC1CO1",
      "reaction_energy": -26.1,
      "barrier": 28.7,
      "error": 0.7
    }
  ]
}

{
  "reactant": "C[C@@H]1CN(C)[C@]12CC2=O",
  "reactions_kcal_mol": [
    {
      "product": "C=C1C(C)CN1C.[C-]#[O+]",
      "reaction_energy": -25.8,
      "barrier": 30.6,
      "error": 0.7,
      "type": "retro-[2+1] cycloaddition"
    },
    {
      "product": "C=NCC(C)C1=C(O)C1",
      "reaction_energy": 8.6,
      "barrier": 52.1,
      "error": 0.6
    }
  ]
}